Easiest reactions found, calculated (gas phase, electronic energies; machine-learned potential, ±0.8 kcal/mol)

From C=N/C(=C(/Cl)NC)N(C)CCl
- CN(CCl)C1=NC[NH+](C)[C-]1Cl: barrier 26.3 kcal/mol   energy change 14.1 kcal/mol
- CC/N=C(\C(=N)Cl)N(C)CCl: barrier 62.4 kcal/mol   energy change -18.1 kcal/mol
- CN(CCl)C1=NCCNC1Cl: barrier 87.0 kcal/mol   energy change -28.7 kcal/mol